Easiest reactions found, calculated (electronic energies, gas phase; reactants and products apart)

From C=CC=C.CC/C=C/C(C)=O

| product | barrier (kJ/mol) | reaction energy (kJ/mol) |
|---|---|---|
| C=C[C@H]1COC(C)=C[C@H]1CC | 119 ± 2 | -90 ± 2 |
| CC/C=C/C1(C)CC=CCO1 | 130 ± 2 | -71 ± 2 |
| C=C[C@H](C)[C@@H](/C=C/C)C(C)=O | 145 ± 2 | -84 ± 2 |


From C[Si@H]1C=CO[C@]1(C)O

| product | barrier (kJ/mol) | reaction energy (kJ/mol) |
|---|---|---|
| CC(=O)[SiH](C)CC=O | 134 ± 2 | -17 ± 2 |
| CC(=O)[SiH](C)/C=C\O | 182 ± 2 | -5 ± 2 |
| C=C(O)[SiH](C)/C=C\O | 190 ± 2 | 41 ± 2 |
| C=C(O)[SiH](C)CC=O | 241 ± 2 | 1 ± 2 |
| Cc1occ[si]1C.O | 276 ± 2 | 122 ± 2 |


From CCC(C(=O)C(C)C)=C(N)N

| product | barrier (kJ/mol) | reaction energy (kJ/mol) |
|---|---|---|
| CC/C(C(=N)N)=C(/O)C(C)C | 28 ± 3 | 14 ± 3 |
| CC/C(C(=N)[NH3+])=C(/[O-])C(C)C | 232 ± 3 | 176 ± 3 |
| C.C=C(C(=N)N)C(=O)C(C)C | 281 ± 3 | 95 ± 3 |
| CCC(C=O)(C(=N)N)C(C)C | 456 ± 9 | 48 ± 3 |